[R]C=CCCl with hydrogen fluoride (addition): calculated barriers against R (electronic energies, gas phase; relative to separate molecules; lowest routes found; from a machine-learned potential)

R = methylsulfinyl: CS(=O)/C=C/CCl.F → CS(=O)CC(F)CCl

R,barrier / eV,reaction energy / eV
difluoromethyl,2.06 ± 0.02,-0.63 ± 0.02
oxiranyl,2.16 ± 0.02,-0.60 ± 0.02
dimethylphosphino,1.96 ± 0.02,-0.61 ± 0.02
4-chlorophenyl,2.12 ± 0.04,-0.55 ± 0.04
methylsulfinyl,2.10 ± 0.02,-0.59 ± 0.02
methylsulfonyl,2.01 ± 0.03,-0.62 ± 0.03
bromo,2.16 ± 0.02,-0.68 ± 0.02
isopropenyl,2.14 ± 0.02,-0.41 ± 0.02
H,1.97 ± 0.02,-0.73 ± 0.02
ethyl,2.05 ± 0.02,-0.59 ± 0.02
mercapto,2.12 ± 0.02,-0.62 ± 0.02